Isomers, calculated energies in kJ/mol (electronic energies, gas phase; best shapes found; machine-learned potential, ±1.7 kJ/mol)

isomer,energy
CCC(C)(C=C=O)/C=C\O,0
CC[C@@]1(C)/C(=C\O)[C@H]1C=O,53
CCC(C)(C#CO)CC=O,92
CCC(C)(C#CO)/C=C\O,116

---

isomer,energy
COC(=O)/C(C)=C(\C)CO,0
COC(=O)[C@@H](C)[C@]1(C)CO1,28
CO/C(O)=C(\C)C1(C)CO1,119
CO/C(O)=C1/CC1(C)CO,166